Calculated reactions (gas phase, no zero-point energy)

Reactant: O=C(F)[C@@]12CC[C@@H](CO1)S2
Product: O=C(F)C1=CCC(S)CO1
Barrier: 51.8 ± 2.1 kcal/mol

Reactant: O=C(F)[C@@]12CC[C@@H](CO1)S2
Product: O=C(F)C1=CCC(CO)S1
Barrier: 61.5 ± 2.1 kcal/mol

Reactant: O=C(F)[C@@]12CC[C@@H](CO1)S2
Product: O=C(F)C(=O)CCC1CS1
Barrier: 64.4 ± 0.7 kcal/mol

Reactant: O=C(F)[C@@]12CC[C@@H](CO1)S2
Product: O=CC1CC/C(=C(/[O-])F)[SH+]1
Barrier: 66.2 ± 0.7 kcal/mol

Reactant: O=C(F)[C@@]12CC[C@@H](CO1)S2
Product: O=C(F)C1(S)CCC=CO1
Barrier: 67.3 ± 2.1 kcal/mol

Reactant: O=C(F)[C@@]12CC[C@@H](CO1)S2
Product: O=C(F)C1(S)CC=CCO1
Barrier: 68.5 ± 2.1 kcal/mol

Reactant: O=C(F)[C@@]12CC[C@@H](CO1)S2
Product: O=C1OC[C@@H]2CC[C@@]1(F)S2
Barrier: 80.2 ± 0.7 kcal/mol

---

Reactant: OC/N=C/[SiH3]
Product: OCNC=[SiH2]
Barrier: 54.0 ± 0.5 kcal/mol

Reactant: OC/N=C/[SiH3]
Product: C=NC(O)[SiH3]
Barrier: 66.3 ± 0.3 kcal/mol